Calculated reactions (gas phase, no zero-point energy; relative to separate molecules; closed-shell steps only; from a machine-learned potential)

C=NC(C)(O)C(=C)CO
→ C=C(CO)C(C)=O.C=N: Ea = 41 ± 1 kcal/mol
→ C#N.C/C(O)=C(/C)CO: Ea = 46 ± 1 kcal/mol  (loss of hydrogen cyanide)
→ C=NC(=C)C(=C)CO.O: Ea = 67 ± 1 kcal/mol  (loss of water)
→ C#CCO.C/N=C(/C)O: Ea = 71 ± 1 kcal/mol
→ C=CCO.C=NC(C)=O: Ea = 86 ± 1 kcal/mol
→ C.C=NC(=O)C(=C)CO: Ea = 87 ± 1 kcal/mol  (loss of methane)
→ C=CC(C)(O)N=C.C=O: Ea = 94 ± 1 kcal/mol  (loss of formaldehyde)
C=NC1=CCC(=O)O1
→ O=C1CC2CN=C2O1: Ea = 45 ± 1 kcal/mol  (ring closure (ring of 4))
→ C=NC(=O)CC=C=O: Ea = 57 ± 1 kcal/mol
→ C=NC(=O)/C=C\C=O: Ea = 61 ± 1 kcal/mol
→ C=Nc1ccc(O)o1: Ea = 76 ± 1 kcal/mol  ([1,3] hydrogen shift)
→ C/N=C1/C=CC(=O)O1: Ea = 82 ± 1 kcal/mol  ([1,5] hydrogen shift)
C#C/C=C1/CC1=C
→ C1=CCC2=C(C=1)C2: Ea = 43 ± 1 kcal/mol  (ring closure (ring of 6))
C/C(O)=[O+]\Cc1ccccc1
→ C=C1OC[C@@H]2C=CC=C[C@H]2[OH+]1: Ea = 75 ± 1 kcal/mol
C/N=C1/ONS1.O=C1C=COC1
→ C=N[C@@]1([C@@H]2COCC2=O)ONS1: Ea = 43 ± 1 kcal/mol  (addition)
→ C=N[C@@]1([C@H]2CC(=O)CO2)ONS1: Ea = 46 ± 1 kcal/mol  (addition)
→ CN1[C@@H]2C=C(CO2)O[C@]12ONS2: Ea = 70 ± 1 kcal/mol  ([4+2] cycloaddition)
CC1=NNC1N.N=CC#CCS
→ C[C@@]1(/C(C=N)=C/CS)N=N[C@H]1N: Ea = 36 ± 1 kcal/mol  (addition)
→ C=C1C(N)NN1/C(C=N)=C/CS: Ea = 37 ± 1 kcal/mol  (addition)
C/N=C(\CO)CC(C)=N
→ C/N=C1\COC(C)(N)C1: Ea = 43 ± 1 kcal/mol
→ CNC1(CO)CC(C)=N1: Ea = 77 ± 1 kcal/mol
→ C/N=C(/C)CO.CC#N: Ea = 96 ± 1 kcal/mol
→ C.C/N=C(\CO)CC#N: Ea = 98 ± 1 kcal/mol  (loss of methane)
→ C/N=C(/C)COC(C)=N: Ea = 103 ± 1 kcal/mol
CC(C)=C/N=C/CC(=O)O
→ C=CNC=C(C)C.O=C=O: Ea = 21 ± 1 kcal/mol  (loss of carbon dioxide)
→ CC1(C)C=NC1CC(=O)O: Ea = 47 ± 1 kcal/mol  (ring closure (ring of 4))
→ CC(C)=C=NC1CC1(O)O: Ea = 95 ± 1 kcal/mol
C[C@@H](CC#N)[C@@]1(C)CO1
→ C[C@H](C=O)[C@@H](C)CC#N: Ea = 61 ± 2 kcal/mol
→ C=C(CO)C(C)CC#N: Ea = 62 ± 1 kcal/mol
→ C/C(CO)=C(/C)CC#N: Ea = 63 ± 1 kcal/mol
→ C=C=N.C=CC1(C)CO1: Ea = 71 ± 1 kcal/mol
→ C[C@H]1CC(=N)C[C@@]12CO2: Ea = 97 ± 1 kcal/mol
C/N=N/CSON[SiH3]
→ C/N=N/CSO[SiH2]N: Ea = 41 ± 2 kcal/mol
→ CN/N=C\SON[SiH3]: Ea = 56 ± 1 kcal/mol  ([1,3] hydrogen shift)
C=NCSCN.NCC(=S)OCl
→ NCS/C=N/CC(S)(CN)OCl: Ea = 32 ± 1 kcal/mol  (addition)
→ NCSCNCNCC(=S)OCl: Ea = 47 ± 1 kcal/mol  (addition)
CC#CC([SiH3])=C1CC1
→ C/C=C1/[SiH2]C1=C1CC1: Ea = 58 ± 1 kcal/mol